Calculated reactions (gas phase, no zero-point energy; reactants and products apart; machine-learned potential)

C#[N+:2][O-:3].CC(Cl)[P:1](C)C → C#[N:2].CC(Cl)[P:1](C)(C)=[O:3] (substitution at oxygen): broken N2-O3; formed P1-O3; ΔE -3.66 ± 0.03 eV   activation energy 1.73 ± 0.03 eV

CP(C)C(Cl)[CH3:1].[N+](#[CH:2])[O-:3] → CP(C)C(Cl)[CH2:1]/[CH:2]=N\[OH:3] (addition): broken C1-H4; formed C1-C2, H4-O3; ΔE -1.42 ± 0.03 eV   activation energy 2.15 ± 0.03 eV

CP(C)[CH:1](C)Cl.[N+](#[CH:2])[O-:3] → CP(C)[C:1](C)(Cl)/[CH:2]=N\[OH:3] (addition): broken C1-H4; formed C1-C2, H4-O3; ΔE -1.31 ± 0.03 eV   activation energy 2.30 ± 0.09 eV

---

ClCCC1C[CH2:1]1.[N+](#[CH:2])[O-:3] → ClCC[C@H]1C[C@H:1]1/[CH:2]=N\[OH:3] (addition): broken C1-H4; formed C1-C2, H4-O3; ΔE -1.54 ± 0.03 eV   activation energy 1.69 ± 0.03 eV

ClCCC1CC1.[N+](#[CH:1])[O-:2] → ClCCC1CC1.[N+](#[C-:1])[OH:2] (hydrogen shift, carried by another molecule): broken C1-H3; formed O2-H3; ΔE 0.64 ± 0.03 eV   activation energy 2.85 ± 0.03 eV

---

C#[N+:2][O-:3].CC(Cl)[S:1]C → C#[N:2].CC(Cl)[S:1](C)=[O:3] (substitution at oxygen): broken N2-O3; formed S1-O3; ΔE -1.54 ± 0.02 eV   activation energy 1.97 ± 0.02 eV

CC(Cl)S[CH3:1].[N+](#[CH:2])[O-:3] → CC(Cl)S[CH2:1]/[CH:2]=N\[OH:3] (addition): broken C1-H4; formed C1-C2, H4-O3; ΔE -1.40 ± 0.02 eV   activation energy 2.04 ± 0.02 eV

---

C[C:1](CCCCl)=[O:2].[N+](#[CH:3])[O-:4] → C[C:1]1(CCCCl)[O:2][CH:3]=N[O:4]1 ([3+2] cycloaddition): formed C1-O4, O2-C3; ΔE -1.50 ± 0.03 eV   activation energy 0.68 ± 0.03 eV

CC(=O)C[CH2:1]CCl.[N+](#[CH:2])[O-:3] → CC(=O)C[CH:1](CCl)/[CH:2]=N\[OH:3] (addition): broken C1-H4; formed C1-C2, H4-O3; ΔE -1.43 ± 0.03 eV   activation energy 2.27 ± 0.03 eV

---

CC(Cl)[C:1]#[CH:2].[N+](#[CH:3])[O-:4] → CC(Cl)[c:1]1[cH:2][cH:3]n[o:4]1 ([3+2] cycloaddition): formed C1-O4, C2-C3; ΔE -3.56 ± 0.02 eV   activation energy 0.50 ± 0.03 eV

C#CC(C)Cl.[N+](#[CH:1])[O-:2] → C#CC(C)Cl.[N+](#[C-:1])[OH:2] (hydrogen shift, carried by another molecule): broken C1-H3; formed O2-H3; ΔE 0.64 ± 0.02 eV   activation energy 2.53 ± 0.03 eV

---

C[CH:1](CC#N)[Cl:2].[N+](#[CH:3])[O-:4] → C[CH:1](CC#N)[O:4]/N=[CH:3]\[Cl:2] (two become one): broken C1-Cl2; formed C1-O4, Cl2-C3; ΔE -1.13 ± 0.03 eV   activation energy 2.35 ± 0.09 eV